Computed reactions and their energies (gas phase, no zero-point energy; products apart; machine-learned potential, ±2 kJ/mol)

{"reactant": "O=C(F)CC1CO1", "reactions_kj_mol": [{"product": "O=C(F)/C=C/CO", "reaction_energy": -51}, {"product": "O=C(F)/C=C\\CO", "reaction_energy": -46}, {"product": "C=CCOC(=O)F", "reaction_energy": -57}, {"product": "CC(=O)CC(=O)F", "reaction_energy": -113}, {"product": "F.O=C=CC1CO1", "reaction_energy": 131, "type": "loss of hydrogen fluoride"}, {"product": "O/C(F)=C/C1CO1", "reaction_energy": 95, "type": "[1,3] hydrogen shift"}, {"product": "FCC1CO1.[C-]#[O+]", "reaction_energy": 88, "type": "loss of carbon monoxide"}, {"product": "O[C@@]1(F)C[C@@H]2O[C@@H]21", "reaction_energy": 109}]}